O=C/C=C\O with 8 partners: lowest computed barriers found (electronic energies, gas phase; relative to separate molecules; ±0.5 kcal/mol)

barrier and reaction energy in kcal/mol
methyl vinyl ether → COC(C)C(C=O)C=O   20   -26
pyridine → O=C[C@H]1[C@@H]2C=C[C@@H](N=C2)[C@H]1O   29   -1
methylamine → CNC(O)/C=C\O   4   -15
1-methoxybutadiene → CO/C=C/[C@H]1C[C@H](O)C=CO1   22   -24
hydrogen chloride → O/C=C\C(O)Cl   11   -10
phenol → O=CC[C@H](O)[C@@H]1C=CC=CC1=O   25   -4
methanol → COC(O)/C=C\O   15   -15
imidazole → O=CC(C=O)C1CN=CN1   27   -7